Calculated start, saddle point and product (gas phase, electronic energies; ±2 kJ/mol)

C[N+](C)([O-])CCF → C=CF.CN(C)O

Start (Å)
C -0.20 0.53 1.40
N -0.56 0.13 0.01
C -1.59 -0.93 0.06
O -1.05 1.21 -0.67
C 0.63 -0.42 -0.72
C 1.70 0.62 -0.92
F 2.51 0.71 0.20
H -1.11 0.90 1.85
H 0.20 -0.32 1.95
H 0.53 1.32 1.33
H -1.21 -1.81 0.58
H -2.45 -0.51 0.58
H -1.87 -1.16 -0.96
H 1.03 -1.28 -0.20
H 0.24 -0.71 -1.69
H 1.24 1.59 -1.10
H 2.34 0.34 -1.76

Saddle point (Å), 135 kJ/mol above the start
C -0.42 0.26 1.67
N -0.58 0.11 0.23
C -1.66 -0.79 -0.15
O -0.69 1.30 -0.38
C 1.11 -0.56 -0.52
C 1.61 0.60 -1.11
F 2.53 1.30 -0.35
H -1.31 0.71 2.11
H -0.24 -0.72 2.12
H 0.44 0.91 1.85
H -1.46 -1.78 0.25
H -2.61 -0.42 0.24
H -1.71 -0.83 -1.23
H 1.53 -0.92 0.41
H 0.69 -1.31 -1.17
H 0.35 1.27 -0.93
H 1.85 0.62 -2.17

Product (Å), +18 kJ/mol from the start
C -0.83 0.11 2.02
N -0.80 -0.26 0.62
C -2.05 -0.90 0.23
O -0.77 0.99 -0.10
C 1.94 -0.35 -1.24
C 2.46 0.76 -1.74
F 3.17 1.61 -0.98
H -1.68 0.76 2.25
H -0.92 -0.81 2.61
H 0.09 0.61 2.28
H -2.14 -1.83 0.78
H -2.91 -0.26 0.45
H -2.02 -1.11 -0.84
H 2.04 -0.61 -0.20
H 1.38 -1.00 -1.89
H 0.06 0.93 -0.59
H 2.40 1.09 -2.77

Bond lengths, start to saddle to product (Å; atoms in order): N2-C5 1.50, 1.97, 3.31; C6-H16 1.09, 1.43, 2.68; O4-H16 2.36, 1.18, 0.96